Isomers, calculated energies in kJ/mol (electronic energies, gas phase; best shapes found)

C[C@H]1C[C@@H]2N[C@H]1CP[SiH2]2 < C[C@H]1CC=PC[C@@H]1N[SiH3] < C[C@H]1C[C@@H]2N[C@H]1CP2[SiH3] < C[C@H]1C=CP([SiH3])C[C@@H]1N < C[C@H]1C=CN[C@H]1CP[SiH3]
0, 8 ± 3, 17 ± 3, 35 ± 3, 78 ± 3

ClC1COC=N1 < ClC1N=CCO1 < O=CC/N=C\Cl < O=CC/N=C/Cl < ClC1N[C]CO1
0, 23 ± 2, 44 ± 2, 55 ± 2, 155 ± 2

CC1(C)O[C@@H]2NCS[C@@H]21 < C=N[C@@H](O)[C@H](S)C(=C)C < C/N=C\OC(C)(C)C=S < C=N[C@H]1OC(C)(C)[C@H]1S
0, 67 ± 3, 69 ± 3, 76 ± 3

COC1C=CN=C1NN < COC1(NN)C=CC=N1 < CO[C@]12N=CC[C@H]1NN2 < COC1([N-]N)C=CC=[NH+]1
0, 15 ± 3, 23 ± 3, 156 ± 9